Retro-[4+2] cycloaddition, calculated reaction energy and barrier (gas phase, electronic energies; products apart; closed-shell steps only)

reaction energy, barrier in kcal/mol
C=C1CC=C(OCN)C(=O)O1>>C=C=O.C=CC(=C=O)OCN  56 ± 1  72 ± 1
C[C@]1(F)N=COC[C@@]1(N)Cl>>C/C(F)=N\C=O.C=C(N)Cl  28 ± 1  57 ± 1
C[C@]1(F)N=COC[C@@]1(N)Cl>>C/C(F)=N/C=O.C=C(N)Cl  25 ± 1  63 ± 1
O=C1C(CO)=CSC/C1=C/F>>C=C=CF.O=C=C(C=S)CO  59 ± 1  75 ± 1
N[C@H]1C[C@@H]2OCCN=C12>>C=NC1=CCC1N.C=O  31 ± 1  54 ± 1
CCC1=C=CSCC1>>C#CC(=C)CC.C=S  28 ± 1  42 ± 1
OC1=N[C@H]2O[C@@H]1NS2>>N=S.Oc1cocn1  30 ± 2  30 ± 1
O=CC1OC=CCO1>>C=CC=O.O=CC=O  15 ± 1  32 ± 1
C[C@H]1C=CCO[C@@]1(Cl)SN>>C=C/C=C/C.NSC(=O)Cl  11 ± 1  49 ± 1
CCC1=C=CSCC1>>C=C.CCC#CC=S  25 ± 1  43 ± 1